Easiest reactions found, calculated (gas phase, electronic energies; ±0.9 kcal/mol)

C=N/[N+](C)=C\Cc1nsc([O-])n1

| product | barrier (kcal/mol) | reaction energy (kcal/mol) | kind |
|---|---|---|---|
| C/N=[N+](C)\C=C/c1nsc([O-])n1 | 38.0 | 8.0 | [1,5] hydrogen shift |